Ring closure (ring of 4): 6 computed examples (gas phase, no zero-point energy; closed-shell steps only; machine-learned potential)

(barrier, reaction energy; kcal/mol)
CB(C#N)SC(C)=O | CC1=[S+][B-](C)(C#N)O1 | 7.8 ± 0.6 | -10.5 ± 0.6
C=CC(=N)C(C)N | CC(N)C1=CCN1 | 51.0 ± 0.5 | 20.0 ± 0.5
C/C=C/c1ccc(C(F)(F)F)cc1 | C[C@@H]1C=C2C=CC(C(F)(F)F)=C[C@H]21 | 59.7 ± 0.9 | 43.8 ± 0.9
C=C(Br)C(=O)NCC | CCNC1=C(Br)CO1 | 63.3 ± 0.6 | 42.0 ± 0.6
O=C(/C=C/CCl)OO | OOC1=CC(CCl)O1 | 63.4 ± 0.6 | 43.9 ± 0.6
CC(=O)c1ccccc1 | CC1=C2C=CC=CC2O1 | 69.6 ± 0.4 | 62.8 ± 0.5